[2+2] cycloaddition: 12 computed examples (gas phase, no zero-point energy; relative to separate molecules; from a machine-learned potential)

(barrier, reaction energy; kcal/mol)
- C=P.O=C1C=CC(=O)N1 → O=C1NC(=O)[C@@H]2CP[C@H]12: 40.8 ± 0.7, -33.6 ± 0.6
- C=P.CN=C=N → CN1CPC1=N: 34.0 ± 0.4, -25.2 ± 0.4
- C=CC=C.N=C=NCC(F)(F)F → C=CC1C/C(=N\CC(F)(F)F)N1: 34.7 ± 0.9, -16.4 ± 0.8
- C=C1PC1(C)C.CC1OC1=C=O → C[C@@H]1O[C@]12C(=O)C[C@]21PC1(C)C: 6.6 ± 0.8, -59.3 ± 0.9
- C=P.O=C1C=C(F)C(=O)N1 → O=C1NC(=O)[C@@]2(F)PC[C@@H]12: 23.3 ± 2.1, -31.8 ± 0.7
- C=CC(=C)C.COCN=C=N → C=CC1(C)CC(=N)N1COC: 33.0 ± 0.8, -16.4 ± 0.8
- C=P.N#CC1=CC(=O)NC1=O → N#C[C@@]12PC[C@@H]1C(=O)NC2=O: 18.7 ± 2.1, -33.4 ± 0.8
- CN=C=N.O=CO → CN1C(=N)OC1O: 34.1 ± 0.5, -2.9 ± 0.5
- C=C1PC1(C)C.CC1OC1=C=O → C[C@@H]1O[C@]12C[C@@]1(PC1(C)C)C2=O: 7.9 ± 0.8, -62.9 ± 0.9
- C=P.COC1=CC(=O)NC1=O → CO[C@@]12PC[C@@H]1C(=O)NC2=O: 23.0 ± 2.1, -26.9 ± 0.8
- C=P.CN=C=N → C/N=C1\CPN1: 25.4 ± 0.4, -31.8 ± 0.4
- C=P.C[Si](C)(C)CN=C=N → C[Si](C)(C)C/N=C1/CPN1: 31.2 ± 0.7, -32.2 ± 0.7